Calculated reactions (electronic energies, gas phase; relative to separate molecules; closed-shell steps only)

# C[C@@]1(O)[C@H]2CPN21

| product | barrier (kcal/mol) | kind |
|---|---|---|
| CC(=O)C1CPN1 | 38.7 ± 0.5 |  |
| C=C1C2CPN12.O | 77.3 ± 0.5 | loss of water |


# CN[C@@](Cl)(CN)N[C@@H](C)O

| product | barrier (kcal/mol) | kind |
|---|---|---|
| CN/C(CN)=[NH+]\C(C)O.[Cl-] | 13.0 ± 0.7 | dissociation |
| C/C=N/C(Cl)(CN)NC.O | 64.6 ± 0.7 | loss of water |


# CS(=O)C(Cl)C[O-]

| product | barrier (kcal/mol) | kind |
|---|---|---|
| C=S([O-])C(Cl)CO | 8.0 ± 0.5 | [1,5] hydrogen shift |
| CS(=O)C1CO1.[Cl-] | 11.6 ± 0.5 | loss of chloride |
| C/S([O-])=C(/Cl)CO | 31.9 ± 0.6 | [1,3] hydrogen shift |
| COCC=S=O.[Cl-] | 50.2 ± 0.5 | loss of chloride |
| C/S([O-])=C\COCl | 51.9 ± 2.1 | [1,3] shift of a group |


# C#CC(C)(CSC)OC

| product | barrier (kcal/mol) | kind |
|---|---|---|
| C=C=C(C)CSC.C=O | 44.2 ± 0.7 | loss of formaldehyde |
| C#C/C(C)=C\SC.CO | 66.5 ± 0.6 | loss of methanol |
| C#CC(=C)CSC.CO | 66.5 ± 0.6 | loss of methanol |
| C#C.CO/C(C)=C/SC | 81.5 ± 0.7 | loss of acetylene |


# C[SiH2][C@@]1(N)CC(C)=C[C@@H]1F

| product | barrier (kcal/mol) | kind |
|---|---|---|
| C[SiH2]C1(N)C=CC(C)=C1.F | 45.7 ± 0.8 | loss of hydrogen fluoride |
| C[SiH-][C@@]1([NH3+])CC(C)=C[C@@H]1F | 57.2 ± 0.8 | [1,3] hydrogen shift |
| CC1=C[C@H](F)[C@H]([Si@@H](C)N)C1 | 68.5 ± 0.7 |  |
| C[SiH2]C(=N)CC(C)/C=C/F | 68.7 ± 0.7 |  |


# C=C(C)[C@@]1(Cl)C[C@@H](OC)S1

| product | barrier (kcal/mol) | kind |
|---|---|---|
| COC1CC(Cl)=C(C)CS1 | 45.2 ± 2.1 | [1,3] shift of a group |
| COC/C(C)=C(/Cl)CC=S | 55.6 ± 0.7 |  |
| C=C(C)C(S)(Cl)/C=C/OC | 84.5 ± 0.7 |  |


# C=C(N=O)[C@@H](C)[C@H](C)/C=C/C

| product | barrier (kcal/mol) | kind |
|---|---|---|
| C/C=C/[C@@H](C)[C@H](C)C1=NOC1 | 35.7 ± 0.8 | ring closure (ring of 4) |
| C[C@@H]1[C@@H]2ON=C(C[C@H]2C)[C@H]1C | 39.9 ± 0.8 |  |
| C[C@@H]1[C@H]2ON=C(C[C@@H]2C)[C@H]1C | 45.4 ± 0.8 |  |


# CC(C)N(C)C(C)C=O

| product | barrier (kcal/mol) | kind |
|---|---|---|
| C=CC.CNC(C)C=O | 68.8 ± 0.6 | loss of propene |
| C[C@@H]1C[C@H](O)[C@@H](C)N1C | 77.0 ± 0.6 |  |


# C=C1C[C@@H](F)O[C@@H](C)O1

| product | barrier (kcal/mol) | kind |
|---|---|---|
| C=COC(F)CC(C)=O | 54.7 ± 0.6 |  |
| C=COC(F)CC(=C)O | 65.5 ± 0.6 |  |
| C=COC(=C)CC(O)F | 67.6 ± 0.7 |  |
| C=C(/C=C/F)OC(C)O | 82.1 ± 0.6 |  |
| C=C=C[C@@H](F)O[C@@H](C)O | 82.5 ± 0.6 |  |
| C#CC[C@@H](F)O[C@@H](C)O | 86.5 ± 0.6 |  |
| C=CCC(F)OC(C)=O | 93.6 ± 0.7 |  |
| C[C@]12C[C@H](O[C@H](F)C1)O2 | 95.9 ± 0.6 |  |


# [BH3-]C(=C)/C=C1\C=CC=[S+]1

| product | barrier (kcal/mol) | kind |
|---|---|---|
| BC(=C)Cc1cccs1 | 0.9 ± 0.6 | [1,3] hydrogen shift |
| BC(=C)/C=C1\CC=CS1 | 20.1 ± 0.6 | [1,5] hydrogen shift |


# C/C(S)=C(/O)S.N=C(Cl)OCBr

| product | barrier (kcal/mol) | kind |
|---|---|---|
| C[C@@](S)(C(=O)S)[C@@](N)(Cl)OCBr | 20.1 ± 0.8 | addition |
| C/C(SC(=N)OCBr)=C(/O)S.Cl | 35.1 ± 0.9 |  |
| CC(=S)[C@@](O)(S)N[C@@H](Cl)OCBr | 36.6 ± 0.9 | addition |
| C[C@@](S)(N[C@@H](Cl)OCBr)C(O)=S | 39.2 ± 0.9 | addition |


# C/C=C/C1C=C1.NCC1=C(Cl)N1

| product | barrier (kcal/mol) | kind |
|---|---|---|
| C[C@@H](CC1C=C1)[C@@]1(CN)N=C1Cl | 11.7 ± 0.8 | addition |
| CCC(NCC1=C(Cl)N1)C1C=C1 | 60.9 ± 0.8 | addition |